Easiest reactions found, calculated (electronic energies, gas phase; reactants and products apart; ±0.6 kcal/mol)

reactant: C=[N+](C)[O-].OCC1CO1
product: CN(O)COCC1CO1
reaction energy: -13.9 kcal/mol
barrier: 24.5 kcal/mol

reactant: C=[N+](C)[O-].OCC1CO1
product: CN1COCC(CO)O1
reaction energy: -38.5 kcal/mol
barrier: 41.1 kcal/mol

reactant: C=[N+](C)[O-].OCC1CO1
product: CN(O)C[C@H]1O[C@@H]1CO
reaction energy: -24.7 kcal/mol
barrier: 45.0 kcal/mol

reactant: C=[N+](C)[O-].OCC1CO1
product: CN(O)C[C@H](O)[C@@H]1CO1
reaction energy: -22.0 kcal/mol
barrier: 46.9 kcal/mol

reactant: C=[N+](C)[O-].OCC1CO1
product: C=[N+](C)[O-].O/C=C/CO
reaction energy: -13.2 kcal/mol
barrier: 48.5 kcal/mol

reactant: C=[N+](C)[O-].OCC1CO1
product: CN1COC(CO)CO1
reaction energy: -35.3 kcal/mol
barrier: 49.5 kcal/mol

reactant: C=[N+](C)[O-].OCC1CO1
product: C=NC.[O-][OH+]CC1CO1
reaction energy: 71.1 kcal/mol
barrier: 76.4 kcal/mol